Ring closure (ring of 4), calculated (gas phase, no zero-point energy; closed-shell steps only; machine-learned potential, ±3 kJ/mol)

(barrier, reaction energy; kJ/mol)
CC(=S)/C(ON(C)C)=C(\O)F → CC1=C(ON(C)C)C(O)(F)S1: 153, 43
C=C/C(Br)=C(/F)C(F)=S → C=CC1(Br)SC(F)=C1F: 164, 62
C=N/C=C1\SC1(C)C → CC1(C)SC12C=NC2: 171, -5
C=N/C=C1\ON1C(C)F → C[C@H](F)N1O[C@]12C=NC2: 176, -12
C=C(O)C(=C)C(C)=N → CC(=N)C1=C(O)CC1: 184, 3
BC1=CSC(C=C)=C(C)S1 → BC1=CSC2=CCC2(C)S1: 189, 29
C=C1CC(N)OSC1=C → NC1CC2=C(CC2)SO1: 193, 32
C=C(OC)C(=N)C(=O)OC → COC(=O)C1=C(OC)CN1: 211, 68
CC(C)=C(F)C=O → CC1(C)OC=C1F: 238, 117
C=C(NCS)C1=CCC1 → SCNC1=C2CCC2C1: 249, 124
C/C(C#N)=C(/F)C=O → CC1(C#N)OC=C1F: 252, 131
C=C(NO)C(=O)CC → CCC1=C(NO)CO1: 253, 136